Isomers by computed energy, kcal/mol (gas phase, no zero-point energy; best shapes found; machine-learned potential, ±0.6 kcal/mol)

CC(C#N)[BH-]1[O+]=C1N  0.0
C/C(=[BH-]/C(N)=[OH+])C#N  4.9
CC(BC(N)=O)=C=N  15.4
CC(=C=N)B1OC1N  15.9
CC(BC(=N)O)=C=N  24.4
C=C1[BH-](C(N)=[OH+])C1=N  53.7